Calculated reactions (gas phase, electronic energies; closed-shell steps only; from a machine-learned potential, ±0.5 kcal/mol)

Reactions of CO[C@@H]1N[C@H]1c1ccncc1
1. C1=NC1c1ccncc1.CO; barrier 63 kcal/mol  (loss of methanol)
2. CNC(C=O)c1ccncc1; barrier 75 kcal/mol

* * *

Reactions of C[C@@H]1N[C@H]1C(=O)O
1. C/C=[NH+]/C=C(\[O-])O; barrier 42 kcal/mol  (ring opening)
2. C[C@H]1[C@H]2N1C2(O)O; barrier 67 kcal/mol
3. CC/[NH+]=C/C(=O)[O-]; barrier 70 kcal/mol
4. C[C@H]1[C@@H]2C(=O)N12.O; barrier 73 kcal/mol  (loss of water)
5. C/C=N/CC(=O)O; barrier 74 kcal/mol
6. C=CC(N)C(=O)O; barrier 74 kcal/mol
7. CC1NC1=C=O.O; barrier 88 kcal/mol  (loss of water)